Addition, calculated (electronic energies, gas phase; relative to separate molecules; closed-shell steps only)

(barrier, reaction energy; eV)
C=C/C=C\C.P>>CC/C=C\CP  1.64 ± 0.09  -0.93 ± 0.02
C/C=C/C(C)C.O=CO>>CC(C)=CC(C)C(O)O  1.73 ± 0.02  -0.20 ± 0.02
C=C(C)S(C)=O.c1c[nH]cn1>>C=C(CC1CN=CN1)S(C)=O  1.91 ± 0.04  -0.18 ± 0.03
C#N.C=C/C=C/B(O)O>>C=C=CC(N=C)B(O)O  2.35 ± 0.03  0.55 ± 0.03
C=C(C)SC.F>>CSC(C)CF  2.36 ± 0.02  -0.39 ± 0.02
C=CC.O=CO>>C=CCOCO  2.48 ± 0.01  0.55 ± 0.01